Computed barriers for different R in [R]C=CO with hydrogen fluoride (addition) (gas phase, electronic energies; relative to separate molecules; lowest routes found; ±2 kJ/mol)

R = mercapto: F.O/C=C/S → OC(F)CS

barrier relative to R = H, reaction energy (kJ/mol)
R = H, 0, -88
R = ethyl, +4, -84
R = propargyl, +4, -88
R = tert-butyl, +5, -78
R = cyclobutyl, +6, -81
R = allyl, +6, -86
R = mercapto, +8, -90
R = 2-hydroxyethyl, +8, -85
R = phenyl, +8, -74
R = acetoxy, +11, -100
R = isopropenyl, +16, -64
(R = H: 154 kJ/mol)